Substituent effects on [R]CCC=O (loss of hydrogen), computed (gas phase, electronic energies; products apart; closed-shell steps only; lowest routes found)

R = fluoro: O=CCCF → O=C=CCF.[H][H]

R,barrier / kcal/mol,reaction energy / kcal/mol
trifluoromethyl,85.8 ± 0.6,+35.6 ± 0.6
H,81.2 ± 0.2,+36.3 ± 0.2
methyl,81.1 ± 0.2,+35.8 ± 0.2
fluoromethyl,82.7 ± 0.4,+36.6 ± 0.4
fluoro,86.0 ± 0.4,+34.7 ± 0.3